Isomers, calculated energies in kJ/mol (gas phase, no zero-point energy; best shapes found; machine-learned potential)

Fc1ccc(C2COCO2)cc1  0
C=C(OCO)c1ccc(F)cc1  11 ± 4
OCO/C=C/c1ccc(F)cc1  16 ± 4
O=COC/C=C1/C=CC(F)=CC1  48 ± 4
FC1=C[C@H]2[C@@H]3OC[C@@H](O3)[C@@H]2C=C1  139 ± 4

O=COCCCCO  0
OC[C@H]1C[C@H](O)CO1  37 ± 1
COCC(=O)CCO  65 ± 1
OCCC1COCO1  65 ± 1
OCC/C=C\OCO  100 ± 1
OC/C=C/COCO  113 ± 1

C=C(C)C(=O)C(C)F  0
C=C/C(O)=C(/C)CF  47 ± 2
C[C@H]1C(=O)[C@]1(C)CF  103 ± 2
C[C@H]1C(=O)[C@@]1(C)CF  104 ± 2
C/C(CF)=C1\OC1C  128 ± 2

CC(CC=N)C(=O)C(F)(F)Cl  0
CC(/C=C\N)C(=O)C(F)(F)Cl  1 ± 3
C=CC(O)(/C=C\N)C(F)(F)Cl  42 ± 3
C[C@H]1[C@@H](C=N)[C@]1(O)C(F)(F)Cl  46 ± 3
C[C@H]1/C(=C/N)[C@]1(O)C(F)(F)Cl  105 ± 3

C/C(O)=C/COC=O  0
CC(=O)C1COCO1  40 ± 1
C=C(OCO)C(C)=O  53 ± 1
CC(=O)/C=C\OCO  59 ± 1
COCC(=O)C(C)=O  60 ± 1
C=C(O)C1COCO1  82 ± 1

C=C1S[C@H](C)S[C@H]1C  0
C/C=C(\C)SC(C)=S  33 ± 3
CC(=S)C(C)C(C)=S  46 ± 3
C=C[C@]1(C)S[C@]1(C)S  72 ± 3

C=C1CNC(=N)C1=O  0
C=C1C(=O)C=NC1N  28 ± 2
C=C(CN)C(=O)C#N  45 ± 2
CC1(C(=O)C#N)CN1  82 ± 2
C=C1CNC1(O)C#N  117 ± 2

CCC(=N)C1=C(C)C=CC1  0
C=C1CC(C)=C1C(=N)CC  106 ± 3
C=C1C=CC1(C)C(=N)CC  133 ± 3
CCC(=N)[C@]12C[C@H]1C=C2C  187 ± 3

C/C=C(\O)C[C@H]1S[C@H]1C  0
C/C=C(O)/C=C/C(C)S  7 ± 3
C/C=C(\O)C/C(S)=C\C  10 ± 3
C/C=C(\O)C/C=C(\C)S  17 ± 3
C=CC(S)C/C(O)=C/C  26 ± 3
C[C@H]1[C@@H](C)C(=[OH+])C[C@H]1[S-]  148 ± 9

C=C(C(C)=O)C(C)C  0
C=C(O)C(=C)C(C)C  50 ± 1
CC(C)C1=C(O)CC1  79 ± 1